Loss of ketene, calculated (electronic energies, gas phase; products apart; closed-shell steps only)

reaction energy, barrier in eV
C#COC(O)(Cl)COC → C=C=O.COCC(=O)Cl: -1.32 ± 0.03, 0.85 ± 0.03
C#COC1CCCO1 → C1=COCC1.C=C=O: -0.51 ± 0.01, 1.19 ± 0.01
C#COC(O)(Cl)COC → C=C=O.CO/C=C(/O)Cl: -0.45 ± 0.03, 1.60 ± 0.03
C#CO[C@@H](Br)[C@H](C)N → C/C(N)=C\Br.C=C=O: -0.87 ± 0.02, 1.66 ± 0.02
C=C(O)C(N)C(C)=O → C/C(O)=C/N.C=C=O: 1.15 ± 0.02, 1.77 ± 0.03
C=COCC#CF → C=C=CF.C=C=O: -0.43 ± 0.02, 2.07 ± 0.02
CC(=O)[C@@H]1C(=O)NC(=O)[C@H]1N(C)C → C=C=O.CN(C)C1C=C(O)NC1=O: 2.37 ± 0.04, 2.69 ± 0.04
C=C(CF)CC(C)=O → C=C(C)CF.C=C=O: 1.19 ± 0.02, 2.92 ± 0.09
C=C=NCC(C)=O → C=C=O.C=CN=C: 0.96 ± 0.02, 3.10 ± 0.02
CC(=O)O[C@@H]1C(=O)NC(=O)[C@@H]1B(O)O → C=C=O.O=C1NC(=O)[C@H](B(O)O)[C@@H]1O: 1.62 ± 0.04, 3.26 ± 0.04